Easiest reactions found, calculated (gas phase, no zero-point energy; products apart; closed-shell steps only; ±0.6 kcal/mol)

Reactant: C[C@H](CCC#N)[C@@H](C)S
Product: C/C=C(/C)CCC#N.S
Barrier: 68.2 kcal/mol
Reaction energy: 19.7 kcal/mol

Reactant: C[C@H](CCC#N)[C@@H](C)S
Product: C=CC(C)CCC#N.S
Barrier: 71.3 kcal/mol
Reaction energy: 21.4 kcal/mol

Reactant: C[C@H](CCC#N)[C@@H](C)S
Product: CC=S.CCCCC#N
Barrier: 76.0 kcal/mol
Reaction energy: 22.9 kcal/mol

Reactant: C[C@H](CCC#N)[C@@H](C)S
Product: C.CC(C=S)CCC#N
Barrier: 83.1 kcal/mol
Reaction energy: 19.4 kcal/mol